Computed reactions and their energies (gas phase, electronic energies; products apart; closed-shell steps only; ±0.7 kcal/mol)

From NCC1ONC2(NN2)[SiH2]1
* N=C1NOC(CN)[SiH2]N1, energy change -69.4 kcal/mol
* [NH-]/[NH+]=C1\NOC(CN)[SiH2]1, energy change 1.3 kcal/mol
* NCC(ON)[SiH2]C1=NN1, energy change 16.0 kcal/mol
* C=C1ONC2(NN2)[SiH2]1.N, energy change 12.8 kcal/mol


From C[C@@]1(CO)O[C@@]1(C=O)CS
* C[C@]12CO[C@H](O)[C@@]1(CS)O2, energy change -11.5 kcal/mol
* C[C@]12CO[C@@H](O)[C@@]1(CS)O2, energy change -10.2 kcal/mol
* C[C@](O)(CO)[C@]1(C=O)CS1, energy change -18.3 kcal/mol
* C[C@@]1(CO)O[C@@]12CS[C@H]2O, energy change 0.1 kcal/mol
* C/C(=C\O)C(O)(C=O)CS, energy change -14.8 kcal/mol
* C=C(CO)C(O)(C=O)CS, energy change -6.6 kcal/mol
* CC(O)(CO)/C(C=O)=C/S, energy change -16.1 kcal/mol
* C=O.C[C@H]1O[C@@]1(C=O)CS, energy change 17.9 kcal/mol


From C=C1CN=NC1(O)[SiH3]
* C=C1C[N-][N+]([SiH3])=C1O, energy change 4.2 kcal/mol
* C=C1CC1(O)[SiH3].N#N, energy change -16.2 kcal/mol
* C=C1C=NN=C1O.[SiH4], energy change 9.0 kcal/mol
* C=C(CN=N)C(=O)[SiH3], energy change 9.6 kcal/mol
* C=C1C=NN=C1[SiH3].O, energy change -0.2 kcal/mol


From CC1(N)CC=CNC1=N
* C=CCNC(=N)C(C)=N, energy change 22.7 kcal/mol
* CC(N)(C#N)C/C=C\N, energy change 9.8 kcal/mol
* CC(N)(C=N)/C=C\C=N, energy change 31.2 kcal/mol


From CC=C=C(SC)C(C)O
* C=S.CCC#CC(C)O, energy change 30.3 kcal/mol
* CC=O.CCC#CSC, energy change 16.8 kcal/mol
* C/C=C\[C@@]1(SC)O[C@H]1C, energy change -0.5 kcal/mol
* C=CC#CC(C)O.CS, energy change 26.5 kcal/mol
* C/C=C(O)/C(=C\C)SC, energy change -13.0 kcal/mol
* CCC1=C(SC)C(C)O1, energy change -3.6 kcal/mol
* CC=C=CSC.CC=O, energy change 15.8 kcal/mol


From C[C@@H](C1=CSC1)[C@](C)(S)CO
* C=C(C=S)[C@H](C)[C@](C)(S)CO, energy change -3.0 kcal/mol
* C[C@H]1C2(CSC2)OC[C@@]1(C)S, energy change -15.1 kcal/mol
* C=C(S)CO.CC=C1CSC1, energy change 23.3 kcal/mol
* C=C(CO)C(C)C1=CSC1.S, energy change 21.4 kcal/mol
* C[C@H]1[C@@H]2CS[C@H]2OC[C@@]1(C)S, energy change -7.5 kcal/mol
* C/C(C=S)=C(\C)C(C)(S)CO, energy change 0.7 kcal/mol
* CC/C(C=S)=C/C(C)(S)CO, energy change -1.9 kcal/mol


From C=C1[SiH2]CC(C)(SF)C1=O
* C=C1[SiH2]C=C(C)C1=O.FS, energy change 21.1 kcal/mol
* C=C([SiH2]CC(C)=S)C(=O)F, energy change -17.1 kcal/mol
* C=C(C[SiH2]C(C)=C=O)SF, energy change 12.6 kcal/mol
* C=C=C1O[SiH2]CC1(C)SF, energy change 3.4 kcal/mol
* C=C1C(=O)[C@@](C)(S)C[Si@H]1F, energy change -65.0 kcal/mol
* C=C1[SiH2]C[C@@]2(SF)C[C@@]12O, energy change 19.6 kcal/mol
* C=C([SiH2]CF)C(=O)C(C)=S, energy change 9.1 kcal/mol


From CC[C@@H](CN)S[C@H]([SiH3])NS
* CCC(CN)SC[SiH2]NS, energy change -27.7 kcal/mol
* CC[C@@H](CN)S[C@H]([SiH2-])[NH2+]S, energy change 48.3 kcal/mol
* C=C(CC)SC([SiH3])NS.N, energy change 13.8 kcal/mol